Substituent effects on [R]C#C with dimethylborane (addition), computed (gas phase, no zero-point energy; relative to separate molecules; lowest routes found; ±0.5 kcal/mol)

R = formyl: C#CC=O.CBC → CB(C)/C=C/C=O

| R | barrier (kcal/mol) | reaction energy (kcal/mol) |
|---|---|---|
| 2-oxopropyl | 5.8 | -49.8 |
| mercapto | 6.0 | -54.4 |
| formyl | 4.8 | -54.8 |
| chloro | 6.5 | -59.3 |
| methoxymethyl | 4.2 | -50.8 |
| trifluoromethoxy | 4.4 | -66.8 |